Calculated reactions (gas phase, no zero-point energy; closed-shell steps only; ±3 kJ/mol)

CC[C:1]#[C:2][SiH:3]1CC=CC1>>CC[C:1]1=[CH:2][Si:3]12CC=CC2
broken Si3-H4; formed C1-Si3, C2-H4
Ea = 322 kJ/mol

CCC#C[SiH:1]1[CH2:2]C=C[CH2:3]1>>CCC#C[SiH2:1]/[CH:3]=C\C=[CH2:2]
broken Si1-C2, C3-H4; formed Si1-H4
Ea = 344 kJ/mol

CCC#[C:1][SiH:2]1CC=C[CH2:3]1>>C1=C[CH:3]=[SiH:2]C1.CCC#[CH:1]
broken C1-Si2, C3-H4; formed C1-H4
Ea = 386 kJ/mol

C([SiH]1CC=CC1)#[C:3][CH2:2][CH3:1]>>C([SiH]1CC=CC1)#[CH:3].[CH2:1]=[CH2:2]
broken C1-H4, C2-C3; formed C3-H4
Ea = 476 kJ/mol